Calculated reaction path (gas phase, electronic energies; from a machine-learned potential, ±0.6 kcal/mol)

BCC(O)/C=N/NC → B/C=C/C=N/NC.O (loss of water)

Reactant (Å):
B 2.2 0.8 2.7
C 1.1 -0.0 2.0
C 0.5 0.7 0.8
O -0.2 1.8 1.4
C -0.5 -0.2 0.1
N -0.4 -0.4 -1.2
N -1.2 -1.2 -1.8
C -1.4 -0.9 -3.2
H 2.7 1.7 2.2
H 2.5 0.5 3.9
H 1.7 -0.9 1.6
H 0.4 -0.5 2.6
H 1.2 1.0 0.1
H -0.6 2.3 0.7
H -1.3 -0.7 0.6
H -2.1 -1.4 -1.3
H -2.0 -1.7 -3.6
H -2.0 0.1 -3.3
H -0.5 -0.8 -3.7

Transition state (Å), 49.5 kcal/mol above it:
B 2.3 0.6 2.7
C 1.1 -0.1 2.0
C 0.5 0.4 0.8
O -0.4 1.5 1.5
C -0.4 -0.5 0.0
N -0.3 -0.3 -1.3
N -1.1 -1.2 -2.0
C -1.5 -0.7 -3.3
H 2.7 1.6 2.2
H 2.7 0.2 3.7
H 0.7 -1.0 2.4
H 0.2 1.1 2.4
H 1.2 1.0 0.2
H -0.2 2.4 1.3
H -1.0 -1.2 0.5
H -1.8 -1.7 -1.5
H -1.9 -1.5 -3.9
H -2.1 0.1 -3.3
H -0.5 -0.4 -3.8

Product (Å), at -0.7 kcal/mol:
B 2.7 0.5 2.6
C 1.4 -0.1 2.0
C 1.2 -0.1 0.6
O -1.8 1.2 1.6
C 0.1 -0.6 -0.1
N -0.0 -0.5 -1.3
N -1.1 -1.0 -1.9
C -1.4 -0.4 -3.2
H 3.5 1.0 1.9
H 2.9 0.4 3.8
H 0.7 -0.6 2.5
H -0.8 1.3 1.8
H 2.0 0.4 -0.0
H -2.1 2.0 2.0
H -0.7 -1.1 0.5
H -1.9 -1.2 -1.3
H -2.2 -1.0 -3.7
H -1.8 0.6 -3.1
H -0.5 -0.5 -3.8

Changing bonds at start, saddle and product (Å; atoms numbered as listed): C2–H12 1.09, 1.52, 2.65; C3–O4 1.43, 1.65, 3.42; O4–H12 2.64, 1.19, 0.96